Computed reactant, transition state and product (gas phase, no zero-point energy; from a machine-learned potential, ±0.03 eV)

Nc1ccc(CC=O)cc1.[CH2-]C#N → N#CCC([O-])Cc1ccc(N)cc1 (addition)

24
reactant, positions in Å
C -0.01 0.91 -2.46
C 0.49 0.00 -1.38
O -0.53 2.00 -2.29
C 0.27 0.46 0.03
C 0.69 1.70 0.50
C 0.50 2.08 1.82
C -0.13 1.22 2.72
N -0.37 1.62 4.05
C -0.56 -0.02 2.26
C -0.37 -0.39 0.94
H 0.13 0.49 -3.47
H 0.03 -0.98 -1.54
H 1.55 -0.16 -1.59
H 1.17 2.39 -0.19
H 0.83 3.06 2.16
H 0.32 2.28 4.38
H -0.41 0.84 4.68
H -1.06 -0.70 2.95
H -0.71 -1.36 0.58
C -0.61 -3.27 -2.21
C 0.03 -2.61 -3.26
N 0.57 -1.95 -4.08
H -0.05 -4.05 -1.73
H -1.67 -3.47 -2.36

24
transition state, 0.27 eV above the reactant
C -0.24 0.24 -2.07
C 0.61 -0.51 -1.02
O -1.26 0.84 -1.74
C 0.39 0.01 0.38
C 0.80 1.29 0.75
C 0.58 1.78 2.03
C -0.05 0.99 2.99
N -0.32 1.50 4.28
C -0.46 -0.29 2.63
C -0.24 -0.77 1.34
H 0.27 0.45 -3.01
H 0.37 -1.56 -1.07
H 1.66 -0.40 -1.31
H 1.27 1.93 0.02
H 0.89 2.78 2.29
H 0.35 2.20 4.56
H -0.37 0.78 4.98
H -0.97 -0.92 3.36
H -0.58 -1.76 1.08
C -0.81 -1.74 -3.46
C 0.00 -1.47 -4.56
N 0.75 -1.14 -5.41
H -0.66 -2.71 -3.00
H -1.85 -1.44 -3.56

24
product, -0.74 eV relative to the reactant
C -1.03 -0.66 -1.82
C 0.33 -0.81 -1.10
O -2.03 -1.32 -1.24
C 0.34 -0.16 0.25
C 1.26 0.83 0.59
C 1.26 1.44 1.84
C 0.32 1.07 2.80
N 0.28 1.71 4.06
C -0.62 0.09 2.47
C -0.61 -0.51 1.22
H -1.20 0.45 -1.93
H 0.49 -1.89 -1.00
H 1.15 -0.39 -1.70
H 2.00 1.13 -0.14
H 1.99 2.21 2.08
H 1.19 2.03 4.35
H -0.10 1.10 4.78
H -1.37 -0.19 3.20
H -1.36 -1.24 0.93
C -0.84 -1.18 -3.30
C 0.14 -0.46 -4.10
N 0.93 0.15 -4.70
H -0.56 -2.24 -3.24
H -1.82 -1.11 -3.78

Changing bonds at start, saddle and product (Å; atoms numbered as listed): C1–C20 4.23, 2.49, 1.58


OC1CC=NCC1 → C=CNCCC=O

16
reactant, positions in Å
O -0.25 -1.75 -1.01
C 0.52 -1.01 -0.07
C 1.15 0.21 -0.73
C 0.02 1.09 -1.17
N -1.00 1.35 -0.45
C -0.96 0.83 0.92
C -0.32 -0.56 1.12
H -0.99 -1.19 -1.29
H 1.29 -1.71 0.26
H 1.77 -0.09 -1.57
H 1.78 0.73 -0.00
H 0.03 1.51 -2.18
H -0.41 1.57 1.51
H -1.98 0.84 1.30
H 0.31 -0.53 2.01
H -1.09 -1.32 1.30

16
transition state, 2.16 eV above the reactant
O -0.67 -1.48 -1.00
C 0.24 -1.31 -0.12
C 1.37 0.64 -0.57
C 0.18 0.97 -1.21
N -1.04 0.88 -0.67
C -0.98 0.66 0.76
C -0.26 -0.71 1.14
H -1.18 -0.42 -1.04
H 1.17 -1.85 -0.21
H 2.27 0.61 -1.16
H 1.51 0.75 0.49
H 0.19 1.06 -2.29
H -0.43 1.46 1.25
H -2.00 0.65 1.16
H 0.52 -0.57 1.88
H -1.02 -1.39 1.54

16
product, 0.34 eV relative to the reactant
O -1.32 -2.21 -0.80
C -0.45 -2.21 0.05
C 1.43 1.78 -0.25
C 0.47 1.36 -1.09
N -0.72 0.74 -0.76
C -0.92 0.21 0.57
C -0.07 -1.02 0.87
H -1.12 0.17 -1.49
H 0.12 -3.14 0.24
H 2.28 2.31 -0.64
H 1.37 1.63 0.82
H 0.58 1.53 -2.15
H -0.71 0.99 1.29
H -1.97 -0.05 0.66
H 0.99 -0.82 0.69
H -0.14 -1.31 1.92

Changing bonds at start, saddle and product (Å; atoms numbered as listed): O1–H8 0.96, 1.17, 2.49; C2–C3 1.53, 2.29, 4.42; N5–H8 2.68, 1.37, 1.01